Calculated barriers (gas phase, no zero-point energy; relative to the pair in contact; from a machine-learned potential)

reactant: FCN=C=S.[N-]=[N+]=[N-]
product: [N-]=[N+]=N/C([S-])=N\CF
barrier: 6 ± 1 kcal/mol

reactant: FCN=C=S.[N-]=[N+]=[N-]
product: [N-]=[N+]=N/C([S-])=N/CF
barrier: 14 ± 1 kcal/mol

reactant: FCN=C=S.[N-]=[N+]=[N-]
product: [F-].[N-]=[N+]=NCN=C=S
barrier: 29 ± 1 kcal/mol

reactant: FCN=C=S.[N-]=[N+]=[N-]
product: N#C[S-].[N-]=[N+]=NCF
barrier: 56 ± 1 kcal/mol

---

reactant: C=C(C)CN=C=S.[N-]=[N+]=[N-]
product: C=C(C)C/N=C(/[S-])N=[N+]=[N-]
barrier: 15 ± 1 kcal/mol

reactant: C=C(C)CN=C=S.[N-]=[N+]=[N-]
product: CC1(CN=C=S)CN=N[N-]1
barrier: 27 ± 1 kcal/mol

reactant: C=C(C)CN=C=S.[N-]=[N+]=[N-]
product: C=C1CN=C([S-])C1.[N-]=[N+]=N
barrier: 44 ± 1 kcal/mol

---

reactant: S=C=NCC1CO1.[N-]=[N+]=[N-]
product: [N-]=[N+]=N/C([S-])=N/CC1CO1
barrier: 18 ± 1 kcal/mol

reactant: S=C=NCC1CO1.[N-]=[N+]=[N-]
product: [N-]=[N+]=NC(C[O-])CN=C=S
barrier: 52 ± 1 kcal/mol

reactant: S=C=NCC1CO1.[N-]=[N+]=[N-]
product: C=C([O-])CN=C=S.[N-]=[N+]=N
barrier: 58 ± 2 kcal/mol

reactant: S=C=NCC1CO1.[N-]=[N+]=[N-]
product: [N-]=[N+]=N.[O-]/C=C/CN=C=S
barrier: 58 ± 2 kcal/mol

---

reactant: CC(=O)CCN=C=S.[BH4-]
product: B.CC(=O)CC/N=C/[S-]
barrier: 14 ± 1 kcal/mol

reactant: CC(=O)CCN=C=S.[BH4-]
product: B.CCC(C)=O.N#C[S-]
barrier: 28 ± 1 kcal/mol

reactant: CC(=O)CCN=C=S.[BH4-]
product: C/C(O)=C/CN=C=S.[BH4-]
barrier: 34 ± 1 kcal/mol

reactant: CC(=O)CCN=C=S.[BH4-]
product: [BH3-]C(C)(O)CCN=C=S
barrier: 43 ± 1 kcal/mol